Calculated reactions, lowest barriers found (gas phase, no zero-point energy; products apart; ±3 kJ/mol)

{"reactant": "O/C=C(/S)C1=NC(O)CC1", "reactions_kj_mol": [{"product": "O=C/C(S)=C1/CCC(O)N1", "barrier": 17, "reaction_energy": -22, "type": "[1,5] hydrogen shift"}, {"product": "N=C(CCC=O)/C(S)=C\\O", "barrier": 252, "reaction_energy": 46}, {"product": "OCC(=S)C1=NC(O)CC1", "barrier": 295, "reaction_energy": 43, "type": "[1,3] hydrogen shift"}, {"product": "CCC(=N\\C=O)/C(S)=C\\O", "barrier": 392, "reaction_energy": 49}]}

{"reactant": "CC1=CC(C)(O)NCN=C1C", "reactions_kj_mol": [{"product": "CC(=O)/C=C(C)\\C(C)=N/CN", "barrier": 155, "reaction_energy": 20}, {"product": "CC1=CC(C)=NCN=C1C.O", "barrier": 196, "reaction_energy": 26, "type": "loss of water"}, {"product": "C.CC1=CC(O)=NCN=C1C", "barrier": 393, "reaction_energy": 14, "type": "loss of methane"}]}

{"reactant": "C/C(N)=N/C(=N)CCN", "reactions_kj_mol": [{"product": "CC(=N)/N=C(\\N)CCN", "barrier": 154, "reaction_energy": -10, "type": "[1,5] hydrogen shift"}, {"product": "C=C(N)/N=C(/C)N.C=N", "barrier": 210, "reaction_energy": 135}, {"product": "C/C(N)=N/C(N)=C/CN", "barrier": 243, "reaction_energy": 37}, {"product": "CC(=N)N=C=N.CCN", "barrier": 329, "reaction_energy": 126}]}